Calculated reactions (gas phase, electronic energies; relative to separate molecules; closed-shell steps only; from a machine-learned potential)

C[SiH2:1][CH:2](C)[CH2:3][S:4]C>>C[CH:2]=[CH2:3].C[SiH2:1][S:4]C
broken Si1-C2, C3-S4; formed Si1-S4
barrier 53.2 ± 0.5 kcal/mol

C[SiH2]C(C)[CH2:1][S:2][CH3:3]>>C[SiH2]C(C)[CH3:1].[S:2]=[CH2:3]
broken C1-S2, C3-H4; formed C1-H4
barrier 74.3 ± 2.1 kcal/mol

C[SiH2:1][CH:2](C)[CH2:3][S:4]C>>C[SiH2:1][CH2:3][CH:2](C)[S:4]C
broken Si1-C2, C3-S4; formed Si1-C3, C2-S4
barrier 76.6 ± 0.5 kcal/mol

CC(CS[CH3:2])[SiH2:1]C>>C[C@@H]1CS[CH2:2][Si@H:1]1C.[H:3][H:4]
broken Si1-H3, C2-H4; formed Si1-C2, H3-H4
barrier 78.3 ± 0.5 kcal/mol

C[SiH2:1][CH:2](C)CS[CH3:3]>>C[SiH2:1][CH2:3]SC[CH2:2]C
broken Si1-C2, C3-H4; formed Si1-C3, C2-H4
barrier 81.0 ± 0.5 kcal/mol


CC(C)[CH:2]([O:1]C)[NH:3]O>>CC(C)/[CH:2]=[N:3]/O.C[OH:1]
broken O1-C2, N3-H4; formed O1-H4
barrier 53.9 ± 0.6 kcal/mol

CC(C)[CH:2]([O:1]C)[NH:3]O>>CC(C)/[CH:2]=[N:3]\O.C[OH:1]
broken O1-C2, N3-H4; formed O1-H4
barrier 56.4 ± 0.6 kcal/mol

CO[CH:1](C(C)C)[NH:2][OH:3]>>CO[C:1](C(C)C)=[NH:2].[OH2:3]
broken C1-H4, N2-O3; formed O3-H4
barrier 62.5 ± 0.6 kcal/mol

C[O:1][CH:2](NO)[CH:3](C)C>>C[C:3](C)=[CH:2]NO.C[OH:1]
broken O1-C2, C3-H4; formed O1-H4
barrier 67.4 ± 0.6 kcal/mol

CO[CH:1]([NH:2][OH:3])[CH:4](C)C>>CO[CH:1]([NH:2][CH:4](C)C)[OH:3]
broken C1-C4, N2-O3; formed C1-O3, N2-C4
barrier 76.6 ± 0.6 kcal/mol

CC(C)C(N[OH:3])[O:2][CH3:1]>>CC(C)C(N[O:3][CH3:1])[OH:2]
broken C1-O2, O3-H4; formed C1-O3, O2-H4
barrier 85.3 ± 0.6 kcal/mol


C[C:1](F)=C=[C:2](C)[CH:3](P)[CH3:4]>>C[CH:1](F)C#[C:2]C.P[CH:3]=[CH2:4]
broken C2-C3, C4-H5; formed C1-H5
barrier 59.6 ± 0.6 kcal/mol

CC(=C=[C:1](C)[F:2])[CH:3](C)P>>C/C(C#[C:1]C)=[C:3](\C)P.[FH:2]
broken C1-F2, C3-H4; formed F2-H4
barrier 61.5 ± 0.6 kcal/mol

CC(P)C(=C=[C:1](C)[F:2])[CH3:3]>>CC(P)C(C#[C:1]C)=[CH2:3].[FH:2]
broken C1-F2, C3-H4; formed F2-H4
barrier 61.8 ± 0.7 kcal/mol


CC(ON)=[C:3]=[O:4].C[C@H]1C[C@@H:1]1[S:2]P>>C/C(ON)=[C:3](/[S:2]P)[O:4][C@H:1]1C[C@@H]1C
broken C1-S2; formed C1-O4, S2-C3
barrier 59.4 ± 0.9 kcal/mol


B[Si]1(C)C(=[CH2:4])[CH2:3]1.PCC[C:2]#[N:1]>>B[Si]1(C)C([CH2:4][C:2](CCP)=[NH:1])=[CH:3]1
broken C3-H5; formed N1-H5, C2-C4
barrier 35.0 ± 0.8 kcal/mol

B[Si]1(C)C[C:3]1=[CH2:4].PC[CH2:2]C#[N:1]>>B[Si@@]1(C)C[C@@:3]1([N:1]=C=[CH:2]CP)[CH3:4]
broken C2-H5; formed N1-C3, H5-C4
barrier 41.4 ± 0.8 kcal/mol

B[Si]1(C)C[C:2]1=[CH2:3].N#CCC[PH2:1]>>B[Si@@]1(C)C[C@H:2]1[CH2:3][PH:1]CCC#N
broken P1-H4; formed P1-C3, H4-C2
barrier 66.0 ± 0.8 kcal/mol

B[Si]1(C)C[C:2]1=[CH2:3].N#CC[CH2:1]P>>B[Si@@]1(C)C[C@@H:2]1[CH2:3][C@H:1](P)CC#N
broken C1-H4; formed C1-C3, H4-C2
barrier 81.6 ± 0.8 kcal/mol


O=[C:1]1[C@@H:2]2CS[C@H:3]1[CH2:4]2>>O=[C:1]=[CH:3]SC[CH:2]=[CH2:4]
broken C1-C2, C3-C4
barrier 40.0 ± 0.5 kcal/mol

O=[C:1]1[C@H]2C[C@@H:3]1S[CH2:2]2>>O=[CH:1]C1C[CH-:3][S+]=[CH:2]1
broken C1-C3, C2-H4; formed C1-H4
barrier 72.0 ± 0.6 kcal/mol

O=C1[C@@H]2C[S:1][C@H:2]1[CH2:3]2>>O=C1C(C[SH:1])[CH:3]=[CH:2]1
broken S1-C2, C3-H4; formed S1-H4
barrier 76.1 ± 0.5 kcal/mol

C1S[C@@H:3]2[C:2](=[O:1])[C@H]1[CH2:4]2>>C1S[C:3][C@:2]2([OH:1])[C@H]1[CH2:4]2
broken C3-C4, C3-H5; formed O1-H5, C2-C4
barrier 89.9 ± 0.5 kcal/mol